Computed activation energies (gas phase, no zero-point energy; closed-shell steps only)

Start: C=C(OC)C(C)(O)C(C)C
* C=C(OC)C(=C)C(C)C.O, activation energy 296 ± 2 kJ/mol  (loss of water)
* C=C(OC)C(C)=C(C)C.O, activation energy 311 ± 2 kJ/mol  (loss of water)
* C.C=C(OC)C(=O)C(C)C, activation energy 356 ± 2 kJ/mol  (loss of methane)
* C=C(OC)C(C)=O.CCC, activation energy 379 ± 2 kJ/mol

* * *

Start: FC1(CS)NO1
* C=S.NC(=O)F, activation energy 159 ± 2 kJ/mol
* O=C(CS)NF, activation energy 236 ± 9 kJ/mol
* ON/C(F)=C/S, activation energy 302 ± 2 kJ/mol
* FC1(S)CON1, activation energy 331 ± 2 kJ/mol